Calculated reactions (gas phase, no zero-point energy; relative to separate molecules; closed-shell steps only; from a machine-learned potential)

Reactions of COCCOP(=O)(O)O
  COCCOP(=O)([O-])[OH2+]   Ea = 50.9 ± 0.6 kcal/mol  ([1,3] hydrogen shift)
  C=COC.O=P(O)(O)O   Ea = 65.2 ± 0.6 kcal/mol
  COP(=O)(O)OCCO   Ea = 71.8 ± 0.7 kcal/mol
  COP1(O)(O)OCCO1   Ea = 76.7 ± 0.6 kcal/mol
  C=O.CCOP(=O)(O)O   Ea = 93.1 ± 2.1 kcal/mol  (loss of formaldehyde)

* * *

Reactions of NC=C=CCO
  C#CCN.C=O   Ea = 49.0 ± 0.4 kcal/mol  (loss of formaldehyde)
  N=C/C=C\CO   Ea = 54.0 ± 0.4 kcal/mol  ([1,3] hydrogen shift)
  C=C/C(O)=C/N   Ea = 65.2 ± 0.4 kcal/mol  ([1,3] shift of a group)
  C=CC#CN.O   Ea = 69.6 ± 0.6 kcal/mol  (loss of water)
  C=C=C=CN.O   Ea = 75.6 ± 0.4 kcal/mol  (loss of water)
  C1C[C-]2[NH2+]C2O1   Ea = 84.0 ± 0.5 kcal/mol
  C=C=CN.C=O   Ea = 88.1 ± 0.4 kcal/mol  (loss of formaldehyde)

* * *

Reactions of C1=CSC=NO1
  C#N.O=CC=S   Ea = 17.0 ± 0.4 kcal/mol  (retro-[4+2] cycloaddition)
  N=C=[S+]/C=C\[O-]   Ea = 46.4 ± 0.4 kcal/mol

* * *

Reactions of S/C(Cl)=C1/CO1
  C=C(O)C(=S)Cl   Ea = 25.2 ± 2.0 kcal/mol
  C=C([O-])C(=[SH+])Cl   Ea = 25.5 ± 2.0 kcal/mol  (ring opening)
  [O-]C(=C=[SH+])CCl   Ea = 34.9 ± 0.4 kcal/mol
  Cl.S=C=C1CO1   Ea = 58.9 ± 0.4 kcal/mol  (loss of hydrogen chloride)

* * *

Reactions of CC(C#N)C#CC#N
  N#CC1CC1=C=C=N   Ea = 100.0 ± 0.6 kcal/mol
  C=CC#CC#N.[C-]#[NH+]   Ea = 100.9 ± 0.6 kcal/mol

* * *

Reactions of CO.O=P(O)(O)OCc1ccc(F)cc1
  COP(O)(O)(O)OCc1ccc(F)cc1   Ea = 24.8 ± 1.1 kcal/mol  (addition)

* * *

Reactions of COCOC/C=C\F
  C=CCF.COC=O   Ea = 50.2 ± 0.6 kcal/mol

* * *

Reactions of C/C(=C\O)C(F)C=C=O
  C[C@H]1C(F)=CC(=O)[C@H]1O   Ea = 55.9 ± 2.1 kcal/mol
  C/C(C=C=C=O)=C\O.F   Ea = 56.8 ± 0.6 kcal/mol  (loss of hydrogen fluoride)
  C=C1[C@H](O)C(=O)C[C@@H]1F   Ea = 63.2 ± 0.6 kcal/mol
  C[C@H](C=O)[C@@H](F)C=C=O   Ea = 66.8 ± 0.6 kcal/mol  ([1,3] hydrogen shift)
  O=C1C/C(=C\O)C(F)C1   Ea = 67.2 ± 0.6 kcal/mol
  C=C1[C@H](O)C(=O)C[C@H]1F   Ea = 74.0 ± 0.6 kcal/mol

* * *

Reactions of C[C@H]1CPC=C[C@]1(C)O
  CC1=CC=PCC1C.O   Ea = 52.1 ± 0.6 kcal/mol  (loss of water)
  CC1=C=CPCC1C.O   Ea = 79.2 ± 0.6 kcal/mol  (loss of water)
  C=CPCC(C)C(C)=O   Ea = 87.1 ± 0.6 kcal/mol
  CCCP/C=C\C(C)=O   Ea = 90.7 ± 0.6 kcal/mol

* * *

Reactions of C=C[C@H](C)[C@@H](C)CC
  C/C=C/C.C=CCC   Ea = 61.5 ± 0.3 kcal/mol

* * *

Reactions of NNSC(=O)CF
  N=N.OC(=S)CF   Ea = 26.0 ± 0.5 kcal/mol
  OC1(CF)NNS1   Ea = 61.0 ± 0.5 kcal/mol
  NNS/C(O)=C\F   Ea = 71.9 ± 0.5 kcal/mol  ([1,3] hydrogen shift)

* * *

Reactions of COP(=O)(O)O.NO
  COP(O)(O)(O)NO   Ea = 35.7 ± 0.6 kcal/mol  (addition)